Isomers by computed energy, kJ/mol (gas phase, no zero-point energy; best shapes found; ±2 kJ/mol)

C=C(N)C1=CCC1 < CC1CCC1=C=N < NC1=C2CCC2C1
0, 34, 128

O=C1C[SiH2]SC(=S)C1 < OC1C=CC(=S)S[SiH2]1 < S=C1C[C@@H]2O[C@@H]2[SiH2]S1 < S=CC[C@@H]1O[C@@H]1[SiH]=S < S=C=C[C@@H]1O[C@@H]1[SiH2]S
0, 73, 126, 191, 219

CC(C)OC(C)C=N < CC(C)OCCC=N < CC(C)OC/C=C/N < CC(C)O/C=C/CN < CC(C)O[C@@H]1C[C@H]1N
0, 11, 16, 24, 58

C=C1COC(C)N1CC < CCN1[C]CCC1OC < C#CN(CC)C(C)OC
0, 137, 158

C=C1NN=C(N)C(C)P1C < C=C1NNC(=N)C(C)P1C < C=C/C(N)=N\N/C(C)=P\C < C=C(NN=C=N)P(C)CC < CP1[C-]2CCC1C(N)=N[NH2+]2
0, 35, 83, 125, 173

CCOC1=CCN=C1CC < C=C1CCC(=N)C1OCC < C#C/C(OCC)=C(\N)CC < C#CC(OCC)C(=N)CC
0, 45, 153, 163

CCCC1=CNCO1 < C=CC1(C)CNCO1 < C/C=C1/CNCOC1 < C[C@@H]1C[C@@]12CNCO2 < C=NC[C@]1(O)C[C@H]1C < CC1C/C1=C/NCO
0, 2, 4, 45, 64, 97

NCONC(=O)/C(=N\N)SCl < N=NC(SCl)C(=O)NOCN < NCO/C(N[O-])=C(\N=[NH2+])SCl
0, 67, 89

[C-]#[N+]C1COB1O < OB1OCC2N=C12 < OB1OCC2[C]N12
0, 66, 97

C=C(/N=N/C)C(C)=S < C=C=C(C)S/N=N\C < CC#CCN(C)N=S
0, 81, 88